Isomers by computed energy, eV (gas phase, electronic energies; best shapes found; ±0.03 eV)

| isomer | energy |
|---|---|
| C=C([SiH2]O)C(=C)[SiH2]S | 0.00 |
| C=C([SiH2]C)C(=O)[SiH2]S | 1.05 |
| C=C1[SiH2]CC1(O)[SiH2]S | 1.64 |

| isomer | energy |
|---|---|
| Cc1ccc(CS(N)(=O)=O)cc1 | 0.00 |
| Cc1ccc(C=S(N)(=O)O)cc1 | 2.04 |
| CC1=CC2OS(=N)(=O)CC2C=C1 | 2.23 |